Computed activation energies (gas phase, no zero-point energy; relative to separate molecules; from a machine-learned potential, ±0.7 kcal/mol)

O=NC1=C=S2=[NH+][B-]=21

| product | barrier (kcal/mol) | kind |
|---|---|---|
| N=[B-]=C(C#[S+])N=O | 4 |  |

---

C#[N+][O-].C=CC#CC

| product | barrier (kcal/mol) | kind |
|---|---|---|
| C=Cc1oncc1C | 15 | [3+2] cycloaddition |
| C=Cc1cnoc1C | 16 | [3+2] cycloaddition |

---

C=CCOC.FB(F)F

| product | barrier (kcal/mol) | kind |
|---|---|---|
| COCC(F)CB(F)F | 34 |  |
| COCC(CF)B(F)F | 36 |  |
| C=CC.C=[O+][B-](F)(F)F | 47 |  |
| COC/C=C\B(F)F.F | 52 |  |
| C=CC(OC)B(F)F.F | 66 |  |
| C=CCOCB(F)F.F | 66 |  |

---

C[C@@H](C(=O)Cl)[C@H](N)[C@H](C)Cl

| product | barrier (kcal/mol) | kind |
|---|---|---|
| C[C@H]1C(=O)N[C@@H]1[C@H](C)Cl.Cl | 31 | loss of hydrogen chloride |
| CC(=C=O)[C@H](N)[C@H](C)Cl.Cl | 43 | loss of hydrogen chloride |
| C/C=C(/O)Cl.CC(Cl)C=N | 51 |  |
| C/C(Cl)=C/N.C/C=C(\O)Cl | 55 |  |
| C=C[C@@H](N)[C@@H](C)C(=O)Cl.Cl | 58 | loss of hydrogen chloride |
| C[C@@H](Cl)[C@H](N)[C@H](C)Cl.[C-]#[O+] | 76 | loss of carbon monoxide |
| C[C@@H](Cl)C(=O)[C@H](N)[C@H](C)Cl | 80 |  |

---

C=CSC.Oc1ccccc1

| product | barrier (kcal/mol) | kind |
|---|---|---|
| CS[C@H](C)[C@H]1C=CC=CC1=O | 31 | addition |
| CS[C@H](C)[C@@H]1C=CC=CC1=O | 34 | addition |
| CSCCC1C=CC=CC1=O | 36 | addition |
| CSC(C)Oc1ccccc1 | 42 | addition |
| CSCCOc1ccccc1 | 55 | addition |
| CS/C=C\C1C=CCC(O)=C1 | 60 | addition |
| C=C(SC)C1C=CCC(O)=C1 | 65 | addition |
| C=C(SC)[C@@H]1C=C[C@@H](O)C=C1 | 66 | addition |
| C=CSC[C@@H]1C=C[C@@H](O)C=C1 | 79 | addition |

---

C=CCl.CCO

| product | barrier (kcal/mol) | kind |
|---|---|---|
| C=COCC.Cl | 50 |  |
| CCOC(C)Cl | 53 | addition |
| CCOCCCl | 55 | addition |
| CCC(Cl)CO | 80 |  |
| CCCC(O)Cl | 84 |  |
| CC(O)CCCl | 90 | addition |
| OCCCCCl | 94 | addition |